Calculated reactions, lowest barriers found (gas phase, electronic energies; relative to separate molecules; closed-shell steps only; ±0.8 kcal/mol)

reaction, reaction energy, barrier (kcal/mol)
C=C(C)SNS.CO[C@@H]1N[C@@H]1C>>CO[C@H]1[C@@H](C)N1C(C)(C)SNS,-20,58